Isomers, calculated energies in kcal/mol (electronic energies, gas phase; best shapes found; ±0.6 kcal/mol)

CC1[BH-](C#N)OC1=[NH2+] < CC(BC#N)C(N)=O < CC1BC(N=O)=C1N < C[C@H]1BC2=NO[C@]21N
0.0, 10.6, 87.0, 119.2

CC1(P)CCNC1 < CNCCC1CP1 < C=C(P)CCNC < CN1CCC1(C)P
0.0, 13.5, 16.6, 20.6

NCC1CSCCO1 < NCCCSCC=O < C=CSCC(O)CN < NC/C=C/SCCO < C=C(CN)OCCS < NC/C=C\SCCO < C=COC(CN)CS < CC(CN)OCC=S < [NH3+]C[C-]1CSCCO1
0.0, 4.0, 11.4, 14.4, 16.0, 16.6, 18.7, 22.1, 70.1

CC1=C([C@H]2CS2)[C@](N)(F)OC1 < CC1=C([C@H]2CS2)[C@@](N)(F)OC1 < C=C1COC(N)(F)/C1=C\SC < C=C(CO)/C(=C/SC)C(=N)F
0.0, 0.3, 6.3, 17.1